Calculated start, saddle point and product (electronic energies, gas phase; from a machine-learned potential, ±0.6 kcal/mol)

C[C@]1(Cl)[C@H]2CCN21 → CC1=NCCC1Cl

Reactant (Å):
C -1.606 -0.205 1.508
C -0.592 -0.398 0.420
Cl -0.669 -2.040 -0.246
C 0.685 0.311 0.505
C 1.613 -0.010 -0.649
C 0.456 0.369 -1.589
N -0.455 0.753 -0.457
H -1.429 -0.904 2.321
H -2.606 -0.366 1.113
H -1.538 0.815 1.882
H 0.939 0.885 1.386
H 1.978 -1.035 -0.684
H 2.447 0.680 -0.716
H 0.655 1.253 -2.186
H 0.044 -0.418 -2.216

Transition state (Å), 22 kcal/mol above it:
C -1.638 0.066 1.443
C -0.593 -0.104 0.387
Cl -0.758 -2.186 -0.052
C 0.799 -0.054 0.648
C 1.574 0.062 -0.606
C 0.438 0.304 -1.604
N -0.690 0.652 -0.757
H -1.441 -0.594 2.282
H -2.612 -0.171 1.028
H -1.639 1.105 1.777
H 1.224 -0.019 1.645
H 2.216 -0.808 -0.765
H 2.216 0.944 -0.577
H 0.644 1.104 -2.308
H 0.182 -0.609 -2.150

Product (Å), at -42 kcal/mol:
C -1.671 0.319 1.422
C -0.660 0.180 0.339
Cl 0.460 -2.240 0.723
C 0.693 -0.455 0.586
C 1.452 -0.073 -0.672
C 0.320 0.194 -1.672
N -0.861 0.533 -0.869
H -1.865 -0.652 1.877
H -2.593 0.726 1.021
H -1.297 0.977 2.208
H 1.165 -0.156 1.517
H 2.163 -0.831 -0.987
H 1.993 0.855 -0.475
H 0.543 1.004 -2.362
H 0.077 -0.690 -2.265

Bond lengths, start to saddle to product (Å; atoms in order): C2-Cl3 1.77, 2.14, 2.69; C4-N7 1.56, 2.17, 2.35; Cl3-C4 2.81, 2.73, 1.80


SCCCCC#CCl → ClC1[C-]2CCCC[S+]21

Reactant (Å):
S 1.020 -0.226 2.843
C 0.849 -1.444 1.506
C 0.583 -0.846 0.132
C -0.810 -0.254 -0.003
C -1.070 0.341 -1.389
C -0.287 1.553 -1.636
C 0.353 2.564 -1.786
Cl 1.220 3.935 -2.002
H -0.278 0.067 2.966
H 1.797 -1.979 1.510
H 0.075 -2.160 1.779
H 0.711 -1.636 -0.614
H 1.328 -0.078 -0.080
H -1.559 -1.024 0.186
H -0.952 0.527 0.747
H -0.839 -0.399 -2.158
H -2.129 0.585 -1.492

Transition state (Å), 57 kcal/mol above it:
S 1.764 0.775 1.328
C 0.865 -0.782 1.441
C 0.376 -1.390 0.132
C -0.946 -0.820 -0.394
C -0.835 0.310 -1.436
C -0.400 1.634 -0.994
C 0.256 2.044 0.096
Cl 1.091 3.566 0.171
H -0.249 1.761 1.032
H 1.599 -1.448 1.901
H 0.040 -0.693 2.150
H 0.232 -2.459 0.308
H 1.159 -1.298 -0.623
H -1.510 -1.621 -0.874
H -1.561 -0.477 0.441
H -0.092 0.020 -2.191
H -1.777 0.405 -1.978

Product (Å), at 20 kcal/mol:
S 1.580 0.906 0.380
C 0.990 -0.637 1.189
C 0.256 -1.520 0.189
C -0.935 -0.822 -0.463
C -0.505 0.300 -1.414
C 0.324 1.426 -0.839
C 0.037 1.900 0.482
Cl 0.270 3.608 0.904
H -0.694 1.487 1.176
H 1.895 -1.114 1.562
H 0.362 -0.380 2.041
H -0.070 -2.424 0.706
H 0.956 -1.834 -0.591
H -1.514 -1.557 -1.025
H -1.602 -0.435 0.314
H 0.049 -0.143 -2.245
H -1.388 0.768 -1.853

Bond lengths, start to saddle to product (Å; atoms in order): S1-H9 1.34, 2.26, 2.48; S1-C6 4.99, 3.29, 1.83; S1-C7 5.45, 2.32, 1.84; C7-H9 5.41, 1.10, 1.09


CCN(C)C(O)/C=C\O → CCNC.O=C/C=C\O

Reactant (Å):
C -0.606 -1.860 -2.145
C -0.179 -0.505 -1.613
N 0.337 -0.581 -0.251
C -0.685 -0.998 0.702
C 1.011 0.646 0.151
O 1.904 0.334 1.216
C 0.115 1.768 0.583
C -0.011 2.281 1.813
O 0.654 1.921 2.929
H -1.501 -2.228 -1.645
H -0.829 -1.789 -3.209
H 0.191 -2.589 -2.004
H 0.619 -0.106 -2.242
H -1.026 0.196 -1.680
H -1.600 -0.400 0.622
H -0.932 -2.044 0.536
H -0.296 -0.898 1.713
H 1.591 0.963 -0.721
H 2.248 -0.540 1.013
H -0.508 2.200 -0.188
H -0.707 3.086 2.003
H 1.289 1.236 2.669

Transition state (Å), 30 kcal/mol above it:
C -0.139 -2.187 -1.919
C 0.055 -0.706 -1.654
N 0.200 -0.396 -0.227
C -0.966 -0.732 0.588
C 0.829 0.999 0.086
O 1.865 0.484 0.852
C -0.065 1.973 0.765
C 0.030 2.236 2.079
O 0.890 1.656 2.923
H -1.094 -2.548 -1.548
H -0.111 -2.369 -2.992
H 0.658 -2.766 -1.455
H 0.965 -0.358 -2.142
H -0.781 -0.128 -2.057
H -1.850 -0.199 0.236
H -1.143 -1.803 0.544
H -0.765 -0.446 1.616
H 1.154 1.379 -0.890
H 1.261 -0.589 0.374
H -0.778 2.531 0.176
H -0.608 2.970 2.554
H 1.467 1.090 2.343

Product (Å), at 3 kcal/mol:
C -0.366 -2.664 -1.924
C -0.283 -1.142 -1.929
N 0.080 -0.516 -0.665
C -0.868 -0.763 0.410
C 1.478 1.769 0.498
O 2.113 0.994 1.220
C 0.398 2.590 0.986
C 0.044 2.533 2.292
O 0.629 1.752 3.188
H -1.137 -3.024 -1.244
H -0.603 -3.037 -2.920
H 0.586 -3.101 -1.618
H 0.447 -0.823 -2.675
H -1.246 -0.723 -2.233
H -1.845 -0.378 0.113
H -0.989 -1.818 0.678
H -0.552 -0.224 1.301
H 1.743 1.857 -0.560
H 0.999 -0.831 -0.378
H -0.129 3.245 0.312
H -0.757 3.133 2.702
H 1.338 1.267 2.698

Changing bonds at start, saddle and product (Å; atoms numbered as listed): N3-C5 1.46, 1.56, 2.92; O6-H19 0.96, 1.32, 2.67; N3-H19 2.29, 1.23, 1.01